Loss of methanol: 6 computed examples (electronic energies, gas phase; products apart; closed-shell steps only; machine-learned potential, ±0.02 eV)

(barrier, reaction energy; eV)
C=C=CCSC(C)(S)OC | C=C=CCSC(C)=S.CO | 1.78 | 0.25
CO[C@H](N)[C@H](C)Cl | CC(Cl)C=N.CO | 2.51 | 0.79
COP(C)NO | C=PNO.CO | 2.87 | 1.86
CC[C@](N)(O)[C@H](C)OC | C=CC(N)(O)CC.CO | 3.16 | 0.95
COC1(C)C=NN1 | C=C1C=NN1.CO | 3.36 | 1.04
C=C(OC)C(C)CS | C#CC(C)CS.CO | 3.71 | 1.54